Loss of formaldehyde, calculated barrier and reaction energy (gas phase, electronic energies; products apart; closed-shell steps only)

(barrier, reaction energy; eV)
NC(/C=N/P)CO → C=O.N/C=C/NP: 1.58 ± 0.02, 1.02 ± 0.02
CCC(C)(C#CN=S)OC → C=O.CCC(C)=C=CN=S: 1.74 ± 0.09, 0.16 ± 0.09
C=CC(C)=C=C(Br)C(C)OC → C=C/C(C)=C/C(Br)=C/C.C=O: 1.85 ± 0.03, -0.08 ± 0.03
CCC1=NOCO1 → C=O.CCN=C=O: 2.06 ± 0.02, -0.82 ± 0.02
C=NC(C)(CO)CSC → C/N=C(\C)CSC.C=O: 2.07 ± 0.03, 0.64 ± 0.03
C/C(=C/O)C(C)CO → C/C=C(\C)CO.C=O: 2.11 ± 0.01, 1.07 ± 0.02
C=C[C@H](N)C(=C)[C@](C)(O)OC → C=CC(N)/C(C)=C(/C)O.C=O: 2.22 ± 0.03, 0.44 ± 0.03
CC/C(O)=C(\F)P(C)CO → C=O.CC/C(O)=C(\F)PC: 2.38 ± 0.03, 0.91 ± 0.03
C/C=C(\O)C(C)(C)C=O → C=C(C)/C(O)=C/C.C=O: 3.55 ± 0.02, 1.26 ± 0.02
CSC(O)(P)OCCO → C=O.COC(O)(P)SC: 3.98 ± 0.03, 0.92 ± 0.03
OCCC1CSCS1 → C=O.CC1CSCS1: 4.08 ± 0.02, 0.83 ± 0.02
COCN(C)COC → C=O.COCN(C)C: 5.12 ± 0.09, 0.48 ± 0.02